Loss of acetone, calculated barrier (electronic energies, gas phase; closed-shell steps only; ±0.03 eV)

(barrier; eV)
CCCOC(C)(C)P | CC(C)=O.CCCP | 3.15
CC(=O)CC(CN)CCC(=O)O | CC(C)=O.NC/C=C/CC(=O)O | 4.64
C=C(C)OC(C)(CN)CF | C/C(=C\F)CN.CC(C)=O | 1.94
C=C(C)OC(C)(CN)CF | C=C(CN)CF.CC(C)=O | 1.81
C=C(C)OC(C)(CN)CF | C/C(=C/F)CN.CC(C)=O | 2.04